Computed reactant, transition state and product (gas phase, electronic energies; ±1.5 kcal/mol)

ClCc1ccc(C2CCC2)cc1 → C=C(CC)c1ccc(CCl)cc1

Reactant (Å):
C -0.452 0.480 -2.361
C -1.733 0.714 -1.867
C -1.966 0.559 -0.503
C -0.941 0.173 0.351
C 0.345 -0.064 -0.136
C 0.572 0.097 -1.503
C -2.841 1.129 -2.777
Cl -2.842 2.908 -3.052
C 1.452 -0.489 0.780
C 1.283 -1.749 1.667
C 2.097 -1.030 2.762
C 1.731 0.306 2.081
H -0.256 0.602 -3.418
H -2.957 0.741 -0.108
H -1.151 0.052 1.406
H 1.563 -0.085 -1.899
H -3.811 0.889 -2.355
H -2.751 0.678 -3.760
H 2.379 -0.577 0.211
H 0.241 -1.870 1.963
H 1.655 -2.693 1.272
H 1.800 -1.172 3.798
H 3.160 -1.242 2.665
H 0.805 0.713 2.487
H 2.479 1.095 2.036

Transition state (Å), 80.0 kcal/mol above it:
C -0.194 0.192 -2.174
C -1.537 0.494 -1.978
C -2.021 0.605 -0.673
C -1.173 0.431 0.409
C 0.180 0.139 0.214
C 0.657 0.014 -1.087
C -2.442 0.730 -3.142
Cl -2.486 2.474 -3.590
C 1.073 -0.025 1.415
C 0.903 -1.333 2.186
C 2.252 -1.898 1.847
C 1.356 1.148 2.169
H 0.193 0.106 -3.181
H -3.063 0.845 -0.509
H -1.554 0.531 1.417
H 1.701 -0.215 -1.252
H -3.468 0.454 -2.919
H -2.106 0.201 -4.028
H 2.133 -0.416 0.930
H 0.710 -1.180 3.251
H 0.100 -1.937 1.771
H 2.376 -2.891 1.438
H 3.104 -1.460 2.352
H 1.590 1.078 3.222
H 1.577 2.075 1.660

Product (Å), at -6.8 kcal/mol:
C 0.200 1.083 -1.958
C -1.126 0.676 -2.102
C -1.773 0.103 -1.013
C -1.109 -0.065 0.197
C 0.215 0.350 0.355
C 0.860 0.920 -0.749
C -1.833 0.843 -3.406
Cl -2.288 2.560 -3.694
C 0.920 0.187 1.648
C 0.607 -1.032 2.475
C 0.952 -2.337 1.763
C 1.817 1.091 2.063
H 0.717 1.524 -2.800
H -2.801 -0.219 -1.109
H -1.635 -0.516 1.028
H 1.897 1.212 -0.663
H -2.757 0.275 -3.434
H -1.207 0.560 -4.246
H 0.397 -2.434 0.830
H 1.159 -0.962 3.413
H -0.452 -1.034 2.742
H 0.716 -3.194 2.391
H 2.014 -2.372 1.523
H 2.341 0.959 3.000
H 2.030 1.984 1.494

Changing bonds at start, saddle and product (Å; atoms numbered as listed): C9–H19 1.09, 1.23, 2.80; C11–C12 1.54, 3.19, 3.55; C11–H19 2.61, 1.75, 1.09